Hydrogen shift: 6 computed examples (electronic energies, gas phase; closed-shell steps only; machine-learned potential, ±0.03 eV)

(barrier; eV)
- O=C1N=C2CCP1CO2 → [O-]C1=P2=COC(=[NH+]1)CC2: 2.45
- NC1CCNCO1 → NC1[CH-]C[NH2+]CO1: 3.35
- C[C@H]1[C@H](F)C(O)=CN1C → CC1=[N+](C)[CH-][C@H](O)[C@H]1F: 2.60
- NCC1(O)C=NCCC1=O → NCC1(O)C=[NH+]CC=C1[O-]: 3.34
- CC1=C(N)NCCC1=O → CC1C([O-])=CC[NH+]=C1N: 3.55
- C=C(C)C[C@]12O[C@H]1[SiH2]2 → C=C(C)C[C@]12[OH+][C@H]1[SiH-]2: 2.07